Easiest reactions found, calculated (gas phase, electronic energies; reactants and products apart; closed-shell steps only)

reaction, reaction energy, barrier (kcal/mol)
CC(F)(C=N)CBr -> CC(Br)(C=N)CF | 1.9 ± 0.5 | 56.6 ± 0.5
CC(F)(C=N)CBr -> C=C(C=N)CBr.F | 12.0 ± 0.5 | 59.3 ± 0.5
CC(F)(C=N)CBr -> C/C(C=N)=C\Br.F | 14.1 ± 0.5 | 61.0 ± 0.5
CC(F)(C=N)CBr -> N[C@H]1C[C@]1(F)CBr | 16.1 ± 0.5 | 66.5 ± 0.5
CC(F)(C=N)CBr -> Br.C=C(C)F.[C-]#[NH+] | 43.0 ± 0.6 | 71.1 ± 0.5
CC(F)(C=N)CBr -> CC(=C=N)CBr.F | 19.2 ± 0.5 | 73.1 ± 0.5
CC(F)(C=N)CBr -> CCC(F)(Br)C=N | 1.3 ± 0.5 | 75.2 ± 0.6
CN[C@](C=O)(OC)[C@H](N)CN -> C/N=C(\C=O)C(N)CN.CO | 13.1 ± 0.8 | 53.0 ± 0.8
CN[C@](C=O)(OC)[C@H](N)CN -> CO[C@@]1([C@H](N)CN)[C@H](O)N1C | 14.8 ± 0.8 | 54.4 ± 0.8
CN[C@](C=O)(OC)[C@H](N)CN -> C=N.CNC(C=O)(CN)OC | 21.8 ± 0.8 | 106.2 ± 0.8
C=C1CCC1P.OC1(OCl)CC1 -> P[C@H]1CC[C@H]1COC1(OCl)CC1 | -15.0 ± 0.8 | 54.7 ± 0.8
CC(N)/C=C/C#CCl -> CC([NH3+])/[C-]=C/C#CCl | 67.3 ± 0.6 | 69.0 ± 0.6
CC(N)/C=C/C#CCl -> C=C/C=C/C#CCl.N | 12.5 ± 0.6 | 74.2 ± 0.6
CC(N)/C=C/C#CCl -> N[C@H]1C[C@H]1C=C=CCl | 3.4 ± 0.6 | 78.5 ± 0.6
CC(N)/C=C/C#CCl -> C[C@H]1N[C@H]1C=C=CCl | 6.6 ± 0.6 | 81.2 ± 0.6
C[C@](C=O)(C(=S)Cl)[C@@H]1C[C@@H]1N -> C=C(CN)C(C)(C=O)C(=S)Cl | -3.4 ± 0.8 | 69.7 ± 0.8
C[C@](C=O)(C(=S)Cl)[C@@H]1C[C@@H]1N -> C[C@H](C=N)[C@@](C)(C=O)C(=S)Cl | -9.6 ± 0.8 | 89.8 ± 0.8
CC(=N)C1N=C1C -> Cc1cnc(C)[nH]1 | -50.5 ± 0.5 | 48.1 ± 0.5
CC(=N)C1N=C1C -> CC#N.CC1C=N1 | 15.0 ± 0.5 | 52.6 ± 0.5
CC(=N)C1N=C1C -> CC#N.CC1=CN1 | 44.1 ± 0.5 | 55.0 ± 0.5
CC(=N)C1N=C1C -> C=C=N/C=C(/C)N | -6.4 ± 0.5 | 56.4 ± 0.5
CC(=N)C1N=C1C -> C=C1[C@H]2N1[C@@]2(C)N | 24.8 ± 0.5 | 66.2 ± 0.5
CC(=N)C1N=C1C -> C=C(N)C1N=C1C | 2.7 ± 0.5 | 67.4 ± 0.5
CC(=N)C1N=C1C -> CC1=N[C@]2(C)N[C@H]12 | 18.2 ± 0.5 | 78.7 ± 2.1
CC(=N)C1N=C1C -> C.CC1=NC1C#N | 8.1 ± 0.5 | 102.3 ± 0.6
C=NC1CC1=C.CC(Br)C#N -> C=N[C@H]1C[C@H]1CN=C=C(C)Br | -8.1 ± 0.8 | 37.0 ± 0.9
C=NC1CC1=C.CC(Br)C#N -> C=N[C@H]1C=C1CC(=N)[C@@H](C)Br | -3.6 ± 0.8 | 41.7 ± 0.8
C=NC1CC1=C.CC(Br)C#N -> C=N[C@H]1C=C1CC(=N)[C@H](C)Br | -3.0 ± 0.8 | 41.8 ± 0.8
C=NC1CC1=C.CC(Br)C#N -> C=NC1=C(CC(=N)C(C)Br)C1 | -1.1 ± 0.8 | 42.0 ± 0.8
C/C=C/C1=CO1.CC(S)Br -> C[C@H](Br)S[C@H](C)CC1=CO1 | -24.0 ± 0.7 | 43.6 ± 0.7